[R]CC(=O)C[O-] ([1,4] hydrogen shift): calculated barriers against R (electronic energies, gas phase; lowest routes found; machine-learned potential, ±0.5 kcal/mol)

R = aminomethyl: NCCC(=O)C[O-] → NC/C=C(\[O-])CO

barrier, kcal/mol
O=CCC(=O)C[O-] → O=C(/C=C/[O-])CO: 5
N#CCC(=O)C[O-] → N#C/C=C(\[O-])CO: 5
COC(=O)CC(=O)C[O-] → CO/C([O-])=C\C(=O)CO: 5
CC(=O)CC(=O)C[O-] → C/C([O-])=C\C(=O)CO: 6
NC(=O)CC(=O)C[O-] → N/C([O-])=C\C(=O)CO: 6
C#CCC(=O)C[O-] → C#C/C=C(\[O-])CO: 7
O=C(C[O-])CC(F)(F)F → [O-]/C(=C\C(F)(F)F)CO: 8
C=CCC(=O)C[O-] → C=C/C=C(\[O-])CO: 8
CC#CCC(=O)C[O-] → CC#C/C=C(\[O-])CO: 8
CS(=O)(=O)CC(=O)C[O-] → CS(=O)([O-])=CC(=O)CO: 8
C=C(C)CC(=O)C[O-] → C=C(C)/C=C(\[O-])CO: 9
O=C(C[O-])Cc1ccco1 → [O-]/C(=C\c1ccco1)CO: 9
N#Cc1ccc(CC(=O)C[O-])cc1 → N#Cc1ccc(/C=C(\[O-])CO)cc1: 9
O=C(C[O-])Cc1ccncc1 → [O-]/C(=C\c1ccncc1)CO: 9
O=C(C[O-])Cc1ccc(C(F)(F)F)cc1 → [O-]/C(=C\c1ccc(C(F)(F)F)cc1)CO: 10
O=C(C[O-])Cc1cccs1 → [O-]/C(=C\c1cccs1)CO: 11
O=C(C[O-])Cc1ccccc1 → [O-]/C(=C\c1ccccc1)CO: 11
O=C(C[O-])CBr → [O-]/C(=C\Br)CO: 11
O=C(C[O-])CS → [O-]/C(=C\S)CO: 11
Cc1ccc(CC(=O)C[O-])cc1 → Cc1ccc(/C=C(\[O-])CO)cc1: 12
O=C(C[O-])CCl → [O-]/C(=C\Cl)CO: 12
COc1ccc(CC(=O)C[O-])cc1 → COc1ccc(/C=C(\[O-])CO)cc1: 12
Nc1ccc(CC(=O)C[O-])cc1 → Nc1ccc(/C=C(\[O-])CO)cc1: 13
O=C(C[O-])COC(F)(F)F → [O-]/C(=C\OC(F)(F)F)CO: 13
NCCC(=O)C[O-] → NC/C=C(\[O-])CO: 13
CN(C)CC(=O)C[O-] → CN(C)/C=C(\[O-])CO: 13
O=C(C[O-])CC(F)F → [O-]/C(=C\C(F)F)CO: 14
CC(=O)NCC(=O)C[O-] → CC(=O)N/C=C(\[O-])CO: 14
O=C(C[O-])CCF → [O-]/C(=C\CF)CO: 14
CC(C)(C)CC(=O)C[O-] → CC(C)(C)/C=C(\[O-])CO: 14
CSCC(=O)C[O-] → CS/C=C(\[O-])CO: 14
COCCC(=O)C[O-] → COC/C=C(\[O-])CO: 14
CP(C)CC(=O)C[O-] → CP(C)/C=C(\[O-])CO: 14
CC(=O)C[O-] → C=C([O-])CO: 15
CC(=O)OCC(=O)C[O-] → CC(=O)O/C=C(\[O-])CO: 15
C=CCCC(=O)C[O-] → C=CC/C=C(\[O-])CO: 15
C#CCCC(=O)C[O-] → C#CC/C=C(\[O-])CO: 15
O=C(C[O-])CC1CC1 → [O-]/C(=C\C1CC1)CO: 15
CCCC(=O)C[O-] → CC/C=C(\[O-])CO: 15
CCC(=O)C[O-] → C/C=C(\[O-])CO: 15
O=C(C[O-])CC1CCC1 → [O-]/C(=C\C1CCC1)CO: 15
CC(=O)CCC(=O)C[O-] → CC(=O)C/C=C(\[O-])CO: 15
COCC(=O)C[O-] → CO/C=C(\[O-])CO: 16
CC(C)CC(=O)C[O-] → CC(C)/C=C(\[O-])CO: 16
O=C(C[O-])COc1ccccc1 → [O-]/C(=C\Oc1ccccc1)CO: 16
O=C(C[O-])CF → [O-]/C(=C\F)CO: 17
NCC(=O)C[O-] → N/C=C(\[O-])CO: 18